Calculated reactions, lowest barriers found (gas phase, no zero-point energy; reactants and products apart; ±2 kJ/mol)

{
  "reactant": "OBCO.O[C@H]1C[C@H](F)O1",
  "reactions_kj_mol": [
    {
      "product": "O=CCC(O)F.OBCO",
      "barrier": 55,
      "reaction_energy": -55
    }
  ]
}
{
  "reactant": "C[C@]12O[C@H]1C2=O.O=COC#CO",
  "reactions_kj_mol": [
    {
      "product": "CC1=C2OC(OC=O)=C(O)C2O1",
      "barrier": 124,
      "reaction_energy": -305
    },
    {
      "product": "C[C@]12O[C@H]1[C@@H]2OC(=C=O)OC=O",
      "barrier": 142,
      "reaction_energy": -149,
      "type": "addition"
    }
  ]
}